Calculated relative energies of isomers, kcal/mol (gas phase, no zero-point energy; best shapes found; machine-learned potential, ±0.6 kcal/mol)

C1CC2O[SiH2]CN2C1  0
CC1CN(C=O)C[SiH2]1  15
C=CCN(C=O)C[SiH3]  39
C=CCO/C=N/C[SiH3]  56